Substituent effects on [R]COC(=S)CBr ([1,3] shift of a group), calculated (gas phase, electronic energies; lowest routes found; from a machine-learned potential, ±0.5 kcal/mol)

R = dihydroxyboryl: OB(O)COC(=S)CBr → O=C(CBr)SCB(O)O

barrier, kcal/mol
OCCOC(=S)CBr → O=C(CBr)SCCO: 49.1
CCOC(=S)CBr → CCSC(=O)CBr: 49.7
COC(=S)CBr → CSC(=O)CBr: 51.1
S=C(CBr)OCCl → O=C(CBr)SCCl: 51.4
OB(O)COC(=S)CBr → O=C(CBr)SCB(O)O: 52.1